Computed reactions, easiest found (gas phase, electronic energies; reactants and products apart; closed-shell steps only; ±0.5 kcal/mol)

reactant: C#N.CC#CC(C)=O
product: C=C=C(C=N)C(C)=O
barrier: 28 kcal/mol
reaction energy: -12 kcal/mol

reactant: C#N.CC#CC(C)=O
product: CC1=C=C(C)OC=N1
barrier: 36 kcal/mol
reaction energy: 7 kcal/mol

reactant: C#N.CC#CC(C)=O
product: C=C(C#CC)OC=N
barrier: 39 kcal/mol
reaction energy: 4 kcal/mol

reactant: C#N.CC#CC(C)=O
product: CC(O)=C=C(C)C#N
barrier: 42 kcal/mol
reaction energy: -17 kcal/mol

reactant: C#N.CC#CC(C)=O
product: C=C=C(N=C)C(C)=O
barrier: 44 kcal/mol
reaction energy: -1 kcal/mol


reactant: S=C1CCNS1
product: C=C1SS1.C=N
barrier: 57 kcal/mol
reaction energy: 42 kcal/mol

reactant: S=C1CCNS1
product: NCC=C1SS1
barrier: 61 kcal/mol
reaction energy: 18 kcal/mol

reactant: S=C1CCNS1
product: SC1=CCNS1
barrier: 66 kcal/mol
reaction energy: 10 kcal/mol

reactant: S=C1CCNS1
product: SC12CCN1S2
barrier: 74 kcal/mol
reaction energy: 36 kcal/mol

reactant: S=C1CCNS1
product: C=N.S=C1CS1
barrier: 74 kcal/mol
reaction energy: 39 kcal/mol